Lowest calculated barriers found (gas phase, electronic energies; relative to separate molecules; products apart, ions in contact; closed-shell steps only; machine-learned potential)

Start: NB1N=C=CCC1=S

| product | barrier (kcal/mol) | reaction energy (kcal/mol) |
|---|---|---|
| N#C/C=C\C1SB1N | 35.9 ± 0.6 | -27.4 ± 0.6 |
| NB1[N+]#CCC=C1[S-] | 44.6 ± 2.1 | 9.1 ± 2.1 |
| NB1N=C=CC=C1S | 51.2 ± 0.6 | -13.1 ± 0.6 |

---

Start: CBC/C=C/N.S=C1CC=NN1

| product | barrier (kcal/mol) | reaction energy (kcal/mol) |
|---|---|---|
| CBCCC(N)SC1=NN=CC1 | 23.6 ± 0.9 | -10.6 ± 0.8 |
| CBC/C=C/NC1CC(=S)NN1 | 46.5 ± 0.9 | -5.5 ± 0.8 |

---

Start: C=NC(S)CO.ON/C=C/Br

| product | barrier (kcal/mol) | reaction energy (kcal/mol) |
|---|---|---|
| OC[C@@H](S)NC[C@@H](Br)/C=N/O | 15.7 ± 0.8 | -36.2 ± 0.8 |
| OC[C@@H](S)NC[C@H](Br)/C=N/O | 19.1 ± 0.8 | -37.3 ± 0.8 |
| OC/C(S)=N/CC(CBr)NO | 28.2 ± 0.8 | -36.8 ± 0.8 |
| C=N[C@@H](CO)S[C@H](Br)CNO | 49.6 ± 0.8 | -24.4 ± 0.8 |

---

Start: C=C(C)C1=NCC1O

| product | barrier (kcal/mol) | reaction energy (kcal/mol) |
|---|---|---|
| C=N/C(=C/O)C(=C)C | 31.2 ± 0.6 | -0.2 ± 0.6 |
| CC(C)=C=NCC=O | 49.5 ± 0.6 | 0.0 ± 0.6 |
| C=C(C)/C(C=O)=N/C | 81.4 ± 0.6 | -5.1 ± 0.6 |
| C[C@@H]1CO[C@H]2CN=C12 | 93.6 ± 0.6 | 13.9 ± 0.6 |

---

Start: C/C=N\P(C)Br.C=C(P)C(F)=S

| product | barrier (kcal/mol) | reaction energy (kcal/mol) |
|---|---|---|
| CC(CC(=P)C(F)=S)NP(C)Br | 23.3 ± 0.8 | -25.7 ± 0.8 |

---

Start: C/C(O)=C/ON.C/N=C(\C)C=O

| product | barrier (kcal/mol) | reaction energy (kcal/mol) |
|---|---|---|
| CN[C@@](C)(C=O)[C@H](ON)C(C)=O | 13.5 ± 0.8 | -22.9 ± 0.8 |
| C=C(O)C(ON)OC/C(C)=N/C | 42.5 ± 0.9 | -10.8 ± 0.8 |

---

Start: C/C=C(\C)CC(CC)CN

| product | barrier (kcal/mol) | reaction energy (kcal/mol) |
|---|---|---|
| CC[C@@H]1CN[C@@](C)(CC)C1 | 58.5 ± 0.7 | -12.4 ± 0.7 |
| CC[C@@H]1CN[C@](C)(CC)C1 | 59.4 ± 0.7 | -12.7 ± 0.7 |
| C/C=C\CN.C=C(C)CC | 60.0 ± 0.7 | 23.8 ± 0.7 |
| C=C(C)CC.CC/C=C\N | 62.9 ± 0.7 | 18.4 ± 0.7 |
| C/C=C(\C)CCCC.C=N | 110.7 ± 0.7 | 22.2 ± 0.7 |

---

Start: O=C(C=S)C1(Br)CNC1

| product | barrier (kcal/mol) | reaction energy (kcal/mol) |
|---|---|---|
| C=NC/C(Br)=C(\O)C=S | 35.4 ± 0.6 | -7.5 ± 0.6 |
| OC(=C=S)C1(Br)CNC1 | 69.1 ± 2.1 | 13.7 ± 0.6 |
| CC(Br)(C=N)C(=O)C=S | 70.2 ± 2.1 | -15.2 ± 0.6 |

---

Start: C=C(Cl)PO/C=C(/O)Cl

| product | barrier (kcal/mol) | reaction energy (kcal/mol) |
|---|---|---|
| O=CC(O)(Cl)CC(=P)Cl | 36.7 ± 0.6 | -8.0 ± 0.6 |
| C=C(Cl)POC=C=O.Cl | 55.3 ± 0.6 | 19.5 ± 0.6 |
| C=C(Cl)POCC(=O)Cl | 58.2 ± 0.6 | -18.5 ± 0.6 |
| C=C=PO/C=C(/O)Cl.Cl | 66.3 ± 0.7 | 25.0 ± 0.6 |

---

Start: COC1=CCC1=C=O

| product | barrier (kcal/mol) | reaction energy (kcal/mol) |
|---|---|---|
| C=CC(=C=C=O)OC | 35.2 ± 0.4 | -8.9 ± 0.3 |
| COC1=CC=C1C=O | 66.9 ± 0.3 | 23.7 ± 0.3 |
| O=C=C1CCC12CO2 | 84.0 ± 2.0 | 2.8 ± 0.3 |

---

Start: CCC1=C(S)C1.NPC1CC1=S

| product | barrier (kcal/mol) | reaction energy (kcal/mol) |
|---|---|---|
| CC[C@@H]1C[C@@]1(S)C(=S)C/C=P/N | 17.1 ± 0.9 | -66.6 ± 0.8 |
| CCC12C[C-]1[SH+]SC21CC1PN | 25.9 ± 0.9 | -12.3 ± 0.8 |

---

Start: C=C(N)O.CC(O)(Cl)N1C2N=S21

| product | barrier (kcal/mol) | reaction energy (kcal/mol) |
|---|---|---|
| C=C([NH3+])O.CC(=O)N1C2N=S21.[Cl-] | 2.3 ± 0.8 | -20.2 ± 0.9 |
| C=C(N)O[C@@H]1NSN1[C@](C)(O)Cl | 21.2 ± 0.8 | -4.2 ± 0.8 |